Calculated reactions, lowest barriers found (electronic energies, gas phase; reactants and products apart; closed-shell steps only; machine-learned potential)

reaction, barrier, reaction energy (kJ/mol)
COC(C)(C)CCN>>C=C(C)CCN.CO  274 ± 2  71 ± 2
COC(C)(C)CCN>>C=CC(C)(C)OC.N  281 ± 2  59 ± 2
COC(C)(C)CCN>>CC(C)=CCN.CO  286 ± 2  71 ± 2
COC(C)(C)CCN>>C=O.CC(C)CCN  372 ± 9  51 ± 2
C=NCC(C)=S.OCCC(F)Br>>C=NC[C@](C)(S)OCC[C@@H](F)Br  118 ± 4  -57 ± 4
CC[C@H]1O[C@](C)(N)[C@@H]1CO>>C/C(N)=C/CO.CCC=O  160 ± 3  44 ± 3
CC[C@H]1O[C@](C)(N)[C@@H]1CO>>CC(N)=O.CC/C=C/CO  233 ± 3  -16 ± 3
CC[C@H]1O[C@](C)(N)[C@@H]1CO>>CC[C@@H](O)[C@@H](CO)C(C)=N  236 ± 3  -20 ± 3
CC[C@H]1O[C@](C)(N)[C@@H]1CO>>C=O.CC[C@@H]1C[C@@](C)(N)O1  376 ± 3  85 ± 3
CC[C@H]1O[C@](C)(N)[C@@H]1CO>>CC[C@H]1O[C@](C)(N)C[C@@H]1O  404 ± 3  -77 ± 3
CN/C=C(/N)S.NNCC#CS>>CNC(C(N)=S)/C(=C/S)CNN  99 ± 4  -236 ± 4
CN/C=C(/N)S.NNCC#CS>>CNC(C(=N)S)/C(S)=C/CNN  115 ± 4  -183 ± 4
NC1(N)C(CC=S)N1O>>N=C(N)/N=C/CC=S.O  113 ± 3  -187 ± 3
NC1(N)C(CC=S)N1O>>N.N=C1C(CC=S)N1O  224 ± 3  117 ± 3
NC1(N)C(CC=S)N1O>>NC(N)(/C=C/C=S)NO  224 ± 3  -61 ± 3
NC1(N)C(CC=S)N1O>>NC1(N)C(/C=C/S)N1O  241 ± 3  -2 ± 3
NC1(N)C(CC=S)N1O>>NC1(N)N=C1CC=S.O  269 ± 3  -61 ± 3
C/C=C(/C)C(Br)C=N>>Br.C=C/C(C)=C/C=N  155 ± 2  59 ± 2
C/C=C(/C)C(Br)C=N>>C=C[C@@]1(C)[C@@H](Br)[C@H]1N  182 ± 2  62 ± 2
C/C=C(/C)C(Br)C=N>>C#N.CC/C(C)=C/Br  184 ± 2  39 ± 2
C/C=C(/C)C(Br)C=N>>C/C(=C/C=N)C(C)Br  200 ± 9  -18 ± 2
C/C=C(/C)C(Br)C=N>>CC[C@]1(C)N=C[C@H]1Br  351 ± 2  27 ± 2
C/C=C(/C)C(Br)C=N>>C[C@H]1[C@H](Br)C=N[C@H]1C  365 ± 2  -64 ± 2